Calculated reactions, lowest barriers found (gas phase, no zero-point energy; products apart; closed-shell steps only; machine-learned potential)

# C[C@H]1N[C@@H]1C#CC(F)=S
  C/C=[NH+]\C=C=C=C(F)[S-]   activation energy 40.5 ± 0.6 kcal/mol   ΔE +5.3 ± 0.6 kcal/mol
  CC1C2[C-]=C(C(F)=S)[NH+]12   activation energy 60.6 ± 0.6 kcal/mol   ΔE +56.0 ± 0.6 kcal/mol
  C[C@@H]1[C@@H]2C(=C=C(F)S)N21   activation energy 63.2 ± 0.7 kcal/mol   ΔE +34.4 ± 0.6 kcal/mol
  C[C@@]12N[C@@H]1C2=C=C(F)S   activation energy 69.6 ± 0.6 kcal/mol   ΔE +41.9 ± 0.6 kcal/mol
  CC/N=C/C#CC(F)=S   activation energy 72.3 ± 0.6 kcal/mol   ΔE -7.4 ± 0.6 kcal/mol
  CC1NC1=C=C=C=S.F   activation energy 73.7 ± 0.6 kcal/mol   ΔE +29.6 ± 0.6 kcal/mol
  C[C@@]12N[C@@H]1/C2=C\C(F)=S   activation energy 81.7 ± 2.1 kcal/mol   ΔE +10.5 ± 0.6 kcal/mol
  C[C@@H]1[C@@H]2/C(=C\C(F)=S)N21   activation energy 87.9 ± 0.7 kcal/mol   ΔE +2.5 ± 0.6 kcal/mol

---

# CC(Br)P(NN)OP
  Br.C=CP(NN)OP   activation energy 52.1 ± 0.6 kcal/mol   ΔE +21.9 ± 0.6 kcal/mol
  CC(Br)PNN.O=P   activation energy 54.4 ± 0.6 kcal/mol   ΔE +40.7 ± 0.6 kcal/mol
  CC(Br)/P=N/N.OP   activation energy 59.6 ± 0.6 kcal/mol   ΔE +36.1 ± 0.6 kcal/mol
  C/C(Br)=P\NN.OP   activation energy 64.9 ± 0.6 kcal/mol   ΔE +42.1 ± 0.6 kcal/mol

---

# CC12CCOCC1=C2N
  CC1=C([C]N)COCC1   activation energy 20.5 ± 0.6 kcal/mol   ΔE -6.2 ± 0.6 kcal/mol
  C=C1C(=N)C1(C)CCO   activation energy 50.4 ± 0.6 kcal/mol   ΔE -0.3 ± 0.7 kcal/mol
  CC1CCOC=C=C1N   activation energy 58.3 ± 2.1 kcal/mol   ΔE -13.2 ± 0.6 kcal/mol
  C=CC1(C)C(N)=C1CO   activation energy 77.8 ± 0.6 kcal/mol   ΔE +4.2 ± 0.7 kcal/mol
  C.N=C1C2=C1COCC2   activation energy 87.6 ± 0.6 kcal/mol   ΔE +22.3 ± 0.6 kcal/mol
  C.NC1=C2CCOC=C12   activation energy 95.0 ± 0.7 kcal/mol   ΔE +33.3 ± 0.6 kcal/mol

---

# O/C=C\P
  O=CCP   activation energy 61.1 ± 0.3 kcal/mol   ΔE -6.0 ± 0.3 kcal/mol

---

# CC(O)(O)C1=CCN1
  C=CC(=N)C(C)(O)O   activation energy 30.9 ± 0.6 kcal/mol   ΔE -20.4 ± 0.6 kcal/mol
  CC(=O)C1=CCN1.O   activation energy 43.2 ± 0.6 kcal/mol   ΔE +8.3 ± 0.6 kcal/mol
  C[C@]1(O)O[C@]12CCN2   activation energy 46.5 ± 0.6 kcal/mol   ΔE +2.7 ± 0.6 kcal/mol

---

# CN1CCSC1(O)CN
  CN(CCS)C(=O)CN   activation energy 27.9 ± 0.7 kcal/mol   ΔE -5.9 ± 0.7 kcal/mol
  CNCCSC(=O)CN   activation energy 38.0 ± 0.6 kcal/mol   ΔE +2.2 ± 0.6 kcal/mol
  C[NH+]1C[CH-]SC1(O)CN   activation energy 69.7 ± 0.6 kcal/mol   ΔE +63.1 ± 0.6 kcal/mol
  CN1CCS[C@H](N)[C@H]1O   activation energy 90.4 ± 0.7 kcal/mol   ΔE -0.1 ± 0.6 kcal/mol

---

# C=C=C1CC[SiH2]CC1C
  CC#CCC[SiH2]/C=C/C   activation energy 71.7 ± 0.6 kcal/mol   ΔE +17.2 ± 0.6 kcal/mol
  CC1=C2CC[SiH2]CC2C1   activation energy 96.9 ± 0.7 kcal/mol   ΔE -7.5 ± 0.6 kcal/mol
  C=C=C(CC)C(C)C=[SiH2]   activation energy 99.6 ± 2.1 kcal/mol   ΔE +45.5 ± 0.6 kcal/mol
  C1=C2CC[SiH2]CC2CC1   activation energy 105.5 ± 0.6 kcal/mol   ΔE -27.6 ± 0.6 kcal/mol

---

# CCC1=C(NO)N1
  CCC1ONC1=N   activation energy 21.2 ± 0.5 kcal/mol   ΔE -51.6 ± 0.5 kcal/mol
  CCC1=C([N-]O)[NH2+]1   activation energy 45.1 ± 0.5 kcal/mol   ΔE +2.9 ± 0.5 kcal/mol